Calculated reaction energies (electronic energies, gas phase; relative to separate molecules; machine-learned potential, ±0.03 eV)

C=P(C)(C)C.N#CC=N
1. CP(C)(C)(C)C(=N)C#N; ΔE = -0.28 eV
2. C=P(C)(C)CC(N)C#N; ΔE = -1.03 eV